Loss of methylamine, calculated barrier and reaction energy (gas phase, no zero-point energy; products apart; closed-shell steps only; from a machine-learned potential, ±0.5 kcal/mol)

(barrier, reaction energy; kcal/mol)
C=C[C@@](Cl)(C=O)[C@@](C)(O)NC>>C=CC(Cl)(C=O)C(C)=O.CN  36.8  14.4
N=CC(O)(F)CN>>CN.N=CC(=O)F  92.7  14.2
C=CC(C)(O)NC>>C=CC(C)=O.CN  37.1  7.4
C=NC(C)(O)NC>>C=NC(C)=O.CN  35.0  8.7